Computed reactions and their energies (electronic energies, gas phase; products apart, ions in contact; closed-shell steps only; from a machine-learned potential, ±3 kJ/mol)

reactant: C[C@H]1CP(C)[C@@H]2O[C@H]12
product: CC1CP(C)CC1=O
reaction energy: -116 kJ/mol

reactant: C[C@H]1CP(C)[C@@H]2O[C@H]12
product: CC1=CC(O)P(C)C1
reaction energy: -56 kJ/mol


reactant: [O-]CCCC(Cl)c1ccncc1
product: [Cl-].c1cc(C2CCCO2)ccn1
reaction energy: -162 kJ/mol

reactant: [O-]CCCC(Cl)c1ccncc1
product: OCCCC(Cl)=C1C=C[N-]C=C1
reaction energy: -18 kJ/mol

reactant: [O-]CCCC(Cl)c1ccncc1
product: OCC/C=C\c1ccncc1.[Cl-]
reaction energy: -123 kJ/mol

reactant: [O-]CCCC(Cl)c1ccncc1
product: OCC/C=C/c1ccncc1.[Cl-]
reaction energy: -168 kJ/mol

reactant: [O-]CCCC(Cl)c1ccncc1
product: OC[CH-]CC(Cl)c1ccncc1
reaction energy: 116 kJ/mol


reactant: C/C(N)=C(\C)C(C)(N)O
product: CC(=N)/C(C)=C(/C)N.O
reaction energy: 18 kJ/mol

reactant: C/C(N)=C(\C)C(C)(N)O
product: CC(=O)/C(C)=C(/C)N.N
reaction energy: -12 kJ/mol

reactant: C/C(N)=C(\C)C(C)(N)O
product: C.CC(=N)/C(C)=C(\N)O
reaction energy: 28 kJ/mol

reactant: C/C(N)=C(\C)C(C)(N)O
product: C=C(N)/C(C)=C(\C)O.N
reaction energy: 69 kJ/mol


reactant: CC(N)SN(S)CO
product: CC(N)[SH+]N([S-])CO
reaction energy: 150 kJ/mol

reactant: CC(N)SN(S)CO
product: C=CN.OCN(S)S
reaction energy: 109 kJ/mol

reactant: CC(N)SN(S)CO
product: C=O.CC(N)SNS
reaction energy: 82 kJ/mol

reactant: CC(N)SN(S)CO
product: CC(N)S/[SH]=N\CO
reaction energy: 76 kJ/mol


reactant: CCOC1(C#N)CC1
product: C=C.N#CC1(O)CC1
reaction energy: 82 kJ/mol

reactant: CCOC1(C#N)CC1
product: CC=O.N=C=C1CC1
reaction energy: 166 kJ/mol

reactant: CCOC1(C#N)CC1
product: C/C=[O+]/[C-](C#N)CC
reaction energy: 132 kJ/mol


reactant: Nc1ccc(C(Cl)CCC[O-])cc1
product: Nc1ccc([C-](Cl)CCCO)cc1
reaction energy: 26 kJ/mol

reactant: Nc1ccc(C(Cl)CCC[O-])cc1
product: Nc1ccc(/C=C/CCO)cc1.[Cl-]
reaction energy: -159 kJ/mol

reactant: Nc1ccc(C(Cl)CCC[O-])cc1
product: Nc1ccc(C2CCCO2)cc1.[Cl-]
reaction energy: -167 kJ/mol

reactant: Nc1ccc(C(Cl)CCC[O-])cc1
product: Nc1ccc(C(Cl)C[CH-]CO)cc1
reaction energy: 125 kJ/mol

reactant: Nc1ccc(C(Cl)CCC[O-])cc1
product: C1COC1.Nc1ccc([CH-]Cl)cc1
reaction energy: 185 kJ/mol

reactant: Nc1ccc(C(Cl)CCC[O-])cc1
product: Nc1ccc(C(Cl)CC[CH-]O)cc1
reaction energy: 166 kJ/mol

reactant: Nc1ccc(C(Cl)CCC[O-])cc1
product: C=C.Nc1ccc(C(Cl)C[O-])cc1
reaction energy: 96 kJ/mol